Lowest calculated barriers found (electronic energies, gas phase; reactants and products apart)

**C=C/C=C/N.C=CC=C**
- C=C[C@@H]1CCC=C[C@@H]1N: barrier 0.90 ± 0.03 eV, reaction energy -1.48 ± 0.03 eV  ([4+2] cycloaddition)
- C=C[C@@H]1CC=CC[C@H]1N: barrier 1.08 ± 0.03 eV, reaction energy -1.57 ± 0.03 eV  ([4+2] cycloaddition)
- C=C/C=C/NC/C=C\C: barrier 1.89 ± 0.03 eV, reaction energy -0.71 ± 0.03 eV  (addition)

* * *

**C#N.C/C=C/SC**
- C=CC(C=N)SC: barrier 1.61 ± 0.02 eV, reaction energy -0.25 ± 0.02 eV  (addition)
- C=CC(N=C)SC: barrier 1.95 ± 0.02 eV, reaction energy 0.09 ± 0.02 eV  (addition)
- CS[C@@H]1N=C[C@H]1C: barrier 2.83 ± 0.02 eV, reaction energy 0.04 ± 0.02 eV  ([2+2] cycloaddition)
- CS[C@@H]1C=N[C@H]1C: barrier 2.92 ± 0.02 eV, reaction energy 0.01 ± 0.02 eV  ([2+2] cycloaddition)
- C/C=N\C(C)C=S: barrier 3.20 ± 0.02 eV, reaction energy -0.21 ± 0.02 eV
- C/C=C(\C=N)SC: barrier 3.89 ± 0.02 eV, reaction energy -0.47 ± 0.02 eV  (addition)

* * *

**C/C=C\C=C/CN**
- C=C/C=C\CCN: barrier 1.78 ± 0.02 eV, reaction energy 0.04 ± 0.02 eV  ([1,5] hydrogen shift)
- CC/C=C\C=C/N: barrier 2.14 ± 0.02 eV, reaction energy -0.27 ± 0.02 eV  ([1,5] hydrogen shift)
- C[C@@H]1C=C[C@H]1CN: barrier 2.24 ± 0.02 eV, reaction energy 0.43 ± 0.02 eV  (ring closure (ring of 4))
- C/C=C\[C@@H]1C[C@H]1N: barrier 2.94 ± 0.02 eV, reaction energy 0.35 ± 0.02 eV
- C=C[C@@H]1C[C@@H]1CN: barrier 3.05 ± 0.09 eV, reaction energy 0.44 ± 0.02 eV
- NC/C=C\C1CC1: barrier 3.25 ± 0.09 eV, reaction energy 0.51 ± 0.02 eV
- CCC1C=CCN1: barrier 3.95 ± 0.02 eV, reaction energy -0.41 ± 0.02 eV

* * *

**C#N.C=C(C)Oc1ccccc1**
- C=C(CC=N)Oc1ccccc1: barrier 1.48 ± 0.04 eV, reaction energy -0.31 ± 0.04 eV  (addition)
- C=NCC(=C)Oc1ccccc1: barrier 2.04 ± 0.04 eV, reaction energy 0.07 ± 0.04 eV  (addition)

* * *

**C=C/C=C/[SiH3].S**
- C/C=C\C([SiH3])S: barrier 1.50 ± 0.02 eV, reaction energy -0.72 ± 0.02 eV  (addition)
- [SiH3]C/C=C\CS: barrier 1.58 ± 0.02 eV, reaction energy -0.74 ± 0.02 eV  (addition)
- CC(S)/C=C/[SiH3]: barrier 1.86 ± 0.09 eV, reaction energy -0.81 ± 0.02 eV  (addition)
- C=CC(S)C[SiH3]: barrier 1.89 ± 0.02 eV, reaction energy -0.68 ± 0.02 eV  (addition)
- [SiH3]C/C=C/CS: barrier 2.22 ± 0.02 eV, reaction energy -0.77 ± 0.02 eV  (addition)
- [SiH3]/C=C/CCS: barrier 2.28 ± 0.02 eV, reaction energy -0.74 ± 0.02 eV  (addition)

* * *

**COC1(C#N)CO1**
- COC(C#N)C=O: barrier 2.27 ± 0.09 eV, reaction energy -0.63 ± 0.02 eV
- C=[O+][C-](C#N)CO: barrier 3.12 ± 0.09 eV, reaction energy 1.33 ± 0.02 eV
- COCC(=O)C#N: barrier 3.14 ± 0.02 eV, reaction energy -0.67 ± 0.02 eV
- C=O.N=C=C1CO1: barrier 3.18 ± 0.02 eV, reaction energy 2.40 ± 0.02 eV  (loss of formaldehyde)

* * *

**C=C/C=C/SC.C=COC**
- CO[C@@H]1CC=C[C@H](SC)C1: barrier 1.18 ± 0.03 eV, reaction energy -1.62 ± 0.03 eV  ([4+2] cycloaddition)
- CO[C@@H]1CCC=C[C@H]1SC: barrier 1.19 ± 0.03 eV, reaction energy -1.62 ± 0.03 eV  ([4+2] cycloaddition)
- C=C=C[C@@H](SC)[C@@H](C)OC: barrier 2.36 ± 0.03 eV, reaction energy -0.25 ± 0.03 eV  (addition)
- C=C/C=C/SCC(C)OC: barrier 3.73 ± 0.09 eV, reaction energy -0.89 ± 0.03 eV  (addition)
- C=CCC(/C=C\OC)SC: barrier 4.00 ± 0.03 eV, reaction energy -0.74 ± 0.03 eV  (addition)

* * *

**C/C=C/NC(C)=O.O**
- C/C=C/NC(C)(O)O: barrier 1.93 ± 0.02 eV, reaction energy 0.23 ± 0.02 eV  (addition)
- CC(=O)NCC(C)O: barrier 2.32 ± 0.02 eV, reaction energy -0.57 ± 0.02 eV  (addition)